Calculated reactions, lowest barriers found (electronic energies, gas phase; products apart; closed-shell steps only; from a machine-learned potential, ±0.6 kcal/mol)

**COC(C)(C=O)COS**
1. C/C(=C/O)COS.C=O; barrier 56.4 kcal/mol; reaction energy +15.1 kcal/mol
2. C=C(C=O)COS.CO; barrier 70.9 kcal/mol; reaction energy +13.8 kcal/mol
3. CO[C@@]1(COS)C[C@H]1O; barrier 82.4 kcal/mol; reaction energy +17.3 kcal/mol
4. COC1(C)COSOC1; barrier 84.2 kcal/mol; reaction energy -2.5 kcal/mol

**CC/C(C(=O)Br)=C(/C)O**
1. Br.C=C(O)C(=C=O)CC; barrier 36.7 kcal/mol; reaction energy +31.7 kcal/mol
2. C=C(O)/C(CC)=C(\O)Br; barrier 37.1 kcal/mol; reaction energy +19.5 kcal/mol
3. CCC1=C(Br)OC1(C)O; barrier 45.1 kcal/mol; reaction energy +30.6 kcal/mol
4. CCC(C(C)=O)C(=O)Br; barrier 54.7 kcal/mol; reaction energy -4.9 kcal/mol
5. C.C=C(C(C)=O)C(=O)Br; barrier 62.2 kcal/mol; reaction energy +16.1 kcal/mol
6. C.CCC(=C=O)C(=O)Br; barrier 92.0 kcal/mol; reaction energy +13.0 kcal/mol